Calculated relative energies of isomers, kcal/mol (electronic energies, gas phase; best shapes found; machine-learned potential)

C=C(F)C(/C=C/N)=N\OCC < C=C(F)/C(CC=N)=N\OCC < CCC/C(F)=C(/C=C/N)N=O < CCO/N=C1/[C@@H](C=N)[C@@]1(C)F
0.0, 1.8 ± 0.8, 2.0 ± 0.8, 23.6 ± 0.8

CCOC(O)C(=O)CC < C/C=C(/O)C(O)OCC < CCO[C@@H]1O[C@@]1(O)CC
0.0, 12.3 ± 0.4, 18.2 ± 0.4